[R]C(=N)CC(F)F: calculated barriers against R (gas phase, no zero-point energy; products apart; closed-shell steps only; lowest routes found; ±0.6 kcal/mol)

R = amino: N=C(N)CC(F)F → CC(F)F.N#CN

barrier, reaction energy (kcal/mol)
- amino  103.5  +16.7
- isopropyl  97.8  +3.7
- 2-oxopropyl  102.4  +6.1
- propargyl  101.6  +8.0
- H  101.9  +6.3
- fluoromethyl  104.3  +10.9